Calculated relative energies of isomers, kcal/mol (gas phase, no zero-point energy; best shapes found; from a machine-learned potential)

CC(N)=C=O < CC(O)=C=N < C=C(O)[C]N < NC1C=C1O < NC1=C(O)C1
0, 12 ± 1, 28 ± 1, 35 ± 1, 36 ± 1

---

C/N=N/N(C)PC < C=NNN(C)PC < C[N-]N/[N+](C)=P/C
0, 17 ± 1, 41 ± 2

---

C/C=C(\C)C(=S)C(F)COC < C/C=C(C)/C(S)=C(\F)COC < CC/C(C)=C1\SC1(F)COC
0, 4 ± 1, 7 ± 1

---

Fc1ccc(C2=CC=CC2)cc1 < Fc1ccc(C2C=CC=C2)cc1 < FC1=C[C@@H]2[C@@H]3C=C[C@H]4[C@@H]3[C@@]24C=C1
0, 5 ± 1, 64 ± 1